[1,3] hydrogen shift, calculated (gas phase, no zero-point energy; closed-shell steps only; from a machine-learned potential)

(barrier, reaction energy; kJ/mol)
CC1CSC(S)=NO1>>CC1CSC(=S)NO1  114 ± 2  -16 ± 2
CCCC(N)/N=C(/S)C[SiH3]>>CCCC(N)NC(=S)C[SiH3]  124 ± 3  -53 ± 3
CSC1=C(Br)SCC(S)S1>>CSC1=C(Br)SCC([S-])[SH+]1  172 ± 3  163 ± 3
CC(=O)OCC(=O)OC(=O)CS(C)=O>>CC(=O)OCC(=O)O/C([O-])=C/[S+](C)O  179 ± 4  50 ± 4
NCC=C=S>>N/C=C/C=S  195 ± 2  -64 ± 1
NC(=O)CC(=O)OC(=O)CCCO>>N=C(O)CC(=O)OC(=O)CCCO  195 ± 4  54 ± 4
CC(=N)N1[C@@H](C)BN[C@@H]1Br>>C=C(N)N1[C@@H](C)BN[C@@H]1Br  275 ± 3  38 ± 3
COC(=O)CC(=O)OC(=O)CC(F)(F)F>>CO/C(O)=C/C(=O)OC(=O)CC(F)(F)F  275 ± 4  43 ± 4
C=C(CBr)/N=N/C>>C=NNC(=C)CBr  277 ± 2  -4 ± 2
CCC(=O)OC(=O)CS(C)(=O)=O>>C=S(=O)(O)CC(=O)OC(=O)CC  278 ± 4  189 ± 4
C#CCC(=O)OC(=O)CC(=O)O>>C#CCC(=O)O/C(O)=C\C(=O)O  279 ± 2  45 ± 2
CC(=O)NCC(=O)OC(=O)CC(=O)O>>CC(=O)NCC(=O)O/C(O)=C\C(=O)O  284 ± 4  46 ± 4
CCC(=O)OC(=O)CS(C)(=O)=O>>CCC(=O)O/C(O)=C/S(C)(=O)=O  291 ± 4  43 ± 4
CC#CCC(=O)OC(=O)C[Si](C)(C)C>>CC#CCC(=O)O/C(O)=C/[Si](C)(C)C  297 ± 4  72 ± 4
O=CCC(=O)OC(=O)Cc1ccco1>>O=CCC(=O)O/C(O)=C\c1ccco1  298 ± 2  50 ± 2
O=C(CCl)OC(=O)CC1CO1>>O=C(CC1CO1)O/C(O)=C\Cl  298 ± 3  62 ± 3
CP(C)CC(=O)OC(=O)CN>>CP(C)/C=C(\O)OC(=O)CN  301 ± 3  72 ± 3
NC(=O)CC(=O)OC(=O)Cc1ccncc1>>NC(=O)CC(=O)O/C(O)=C/c1ccncc1  305 ± 5  49 ± 5
CC(=O)CCC(=O)OC(=O)CP(C)C>>C=C(O)CCC(=O)OC(=O)CP(C)C  305 ± 4  60 ± 4
O=C(CO)OC(=O)CC(F)F>>O=C(CO)O/C(O)=C/C(F)F  313 ± 3  67 ± 3
O=C(CC(F)F)OC(=O)CC(F)F>>O=C(CC(F)F)O/C(O)=C\C(F)F  314 ± 4  67 ± 4
COC(=O)CC(=O)OC(C)=O>>C=C(O)OC(=O)CC(=O)OC  316 ± 2  74 ± 2
COc1ccc(CC(=O)OC(C)=O)cc1>>C=C(O)OC(=O)Cc1ccc(OC)cc1  319 ± 3  90 ± 3
C=C1C(=O)CN=C1C>>C=C1C(O)=CN=C1C  333 ± 2  50 ± 2
N#CCCC(=O)OC(=O)CCF>>N#CC/C=C(\O)OC(=O)CCF  335 ± 4  67 ± 4